[1,2] hydrogen shift, calculated reaction energy (electronic energies, gas phase; closed-shell steps only; from a machine-learned potential)

reaction energy in kJ/mol
- C/C(=C/N)C[SiH](C)C → CC([C]N)C[SiH](C)C: 152 ± 2
- N/C=N\O → [NH2+]=CN[O-]: 49 ± 1
- O/N=C\Cl → ON[C]Cl: 138 ± 1
- C=C1CSC=C=N1 → C=C1CS[C]C=N1: 41 ± 2
- COc1ccc(/C=N/O)cc1 → COc1ccc(/C=[NH+]/[O-])cc1: 52 ± 3
- NC(=O)/C=N/O → N/C([O-])=C\[NH+]=O: 58 ± 2
- O/N=C\F → ON[C]F: 135 ± 1
- Nc1ccc(/C=N\O)cc1 → Nc1ccc([C]NO)cc1: 165 ± 3
- C=NO → C=[NH+][O-]: 46 ± 1
- CC(C)/C=N/O → CC(C)/C=[NH+]/[O-]: 51 ± 2